Computed activation energies (gas phase, electronic energies; relative to separate molecules; closed-shell steps only; machine-learned potential)

**C#CC(C)OCCOC**
- C=C=CC.COCC=O: Ea = 45.9 ± 0.4 kcal/mol
- C=C1[C@H](C)OC[C@@H]1OC: Ea = 73.2 ± 2.0 kcal/mol
- C#CC(C)O.C=COC: Ea = 74.5 ± 0.4 kcal/mol


**C=C/C(NC)=C(/Cl)C(F)=S**
- CNC1=CCSC(F)=C1Cl: Ea = 17.2 ± 0.7 kcal/mol
- CNC1=CC[C@]2(F)S[C@]12Cl: Ea = 36.8 ± 0.7 kcal/mol
- C=C=C(NC)/C(Cl)=C(/F)S: Ea = 39.9 ± 0.8 kcal/mol
- CN/C(=C/CF)C(Cl)=C=S: Ea = 45.9 ± 0.8 kcal/mol


**CC[C@]1(C)C[C@@H](N)[C@H]1O**
- CC[C@H](C)C[C@@H](N)C=O: Ea = 76.7 ± 0.6 kcal/mol


**C/C(N)=C\C1=CC(O)C1**
- C=C(/C=C/O)/C=C(\C)N: Ea = 28.2 ± 0.6 kcal/mol
- CC(=N)CC1=CC(O)C1: Ea = 64.0 ± 0.6 kcal/mol
- C=C(/C=C(\C)N)CC=O: Ea = 66.7 ± 0.6 kcal/mol
- C/C(N)=C\C(C)=C\C=O: Ea = 77.2 ± 0.6 kcal/mol


**CCSCC(C)(C)C=O**
- C=O.CCSC=C(C)C: Ea = 70.8 ± 0.6 kcal/mol
- C=C.CC(C)(C=O)CS: Ea = 76.1 ± 0.6 kcal/mol
- C=C(C)CSCC.C=O: Ea = 79.4 ± 0.7 kcal/mol


**Br[C@]12C=C=C[C@H](NC1)O2**
- C#C/C=C\NCC(=O)Br: Ea = 25.1 ± 0.6 kcal/mol
- C#C/C=C1/CNC(Br)O1: Ea = 32.4 ± 0.7 kcal/mol
- C=N/C=C\C=C/C(=O)Br: Ea = 65.2 ± 0.6 kcal/mol
- OC1(Br)C=C=C=CNC1: Ea = 76.2 ± 0.6 kcal/mol


**NOC(=O)SN.OC1CCO1**
- NO[C@](O)(O[C@@H]1CCO1)SN: Ea = 42.4 ± 0.8 kcal/mol


**CC/C=C(\S)CCC**
- CCCC(=S)CCC: Ea = 51.6 ± 0.6 kcal/mol
- C.C=CC(=S)CCC: Ea = 64.1 ± 0.6 kcal/mol
- CCC=C=CCC.S: Ea = 81.1 ± 0.6 kcal/mol
- CC[C@H]1CCC[C@@H]1S: Ea = 104.5 ± 0.6 kcal/mol


**CSCCN=S**
- C/[S+]=C\CN[S-]: Ea = 46.7 ± 2.0 kcal/mol
- C=NSCSC: Ea = 47.0 ± 2.1 kcal/mol
- CSC/C=N/S: Ea = 51.7 ± 2.0 kcal/mol
- C=CN=S.CS: Ea = 51.8 ± 2.0 kcal/mol


**CC(CN=O)NN**
- C/C=N\N.C=NO: Ea = 27.6 ± 0.5 kcal/mol
- C/C=N/N.C=NO: Ea = 30.1 ± 0.5 kcal/mol
- C=CNN.C=NO: Ea = 36.9 ± 0.5 kcal/mol
- C/C(CN[O-])=[NH+]/N: Ea = 43.9 ± 0.5 kcal/mol


**CCSSCCl**
- CCSCSCl: Ea = 46.0 ± 0.5 kcal/mol
- C=C.SSCCl: Ea = 62.2 ± 0.5 kcal/mol
- CCS.S=CCl: Ea = 70.6 ± 0.4 kcal/mol
- CC=S.SCCl: Ea = 73.8 ± 2.0 kcal/mol
- C=S.CCSCl: Ea = 78.6 ± 2.0 kcal/mol
- CSCSCCl: Ea = 94.8 ± 0.5 kcal/mol


**C=NC1=C=NC=CO1**
- C=NC#C/N=C\C=O: Ea = 19.1 ± 0.6 kcal/mol
- C#C.C=NC(=O)C#N: Ea = 37.7 ± 0.6 kcal/mol
- C1=NC2=C3OC1CN23: Ea = 59.0 ± 0.6 kcal/mol
- C=NC#CN=C.[C-]#[O+]: Ea = 63.2 ± 0.7 kcal/mol